Computed reactions and their energies (gas phase, no zero-point energy; products apart; ±0.02 eV)

CC/C(C#[N:1])=C/[NH2:2] → CCC(=C=[NH:1])C=[NH:2] ([1,5] hydrogen shift): broken N2-H3; formed N1-H3; ΔE = 1.14 eV

CC/[C:1](C#N)=C/[NH2:2] → CC[CH:1](C#N)C=[NH:2] ([1,3] hydrogen shift): broken N2-H3; formed C1-H3; ΔE = 0.28 eV

N/C=[C:3](\C#[N:4])[CH2:2][CH3:1] → NC=[C:3]=C=[NH:4].[CH2:1]=[CH2:2] (loss of ethylene): broken C1-H5, C2-C3; formed N4-H5; ΔE = 2.91 eV

C[CH2:1]/C(=C/N)[C:2]#[N:3] → C[CH:1]1/C(=C/N)[C:2]1=[NH:3] (rearrangement): broken C1-H4; formed C1-C2, N3-H4; ΔE = 2.13 eV